Computed reactions and their energies (gas phase, no zero-point energy; ±0.03 eV)

reaction, reaction energy (eV)
O=CCCCC#CN=O >> O=NC1=C=CCCC1O  +0.30
O=CCCCC#CN=O >> O=NC1=C=CCCCO1  +0.19